Reactions found by calculation (electronic energies, gas phase; relative to the pair in contact; products in contact; ±0.7 kcal/mol)

reactant: C[OH:3].N#CC[CH:1]=[S:2](=O)([O-])Cl
product: C[O:3][CH2:1]CC#N.O=[S:2]([O-])Cl
bonds: broken C1–S2, H4–O3; formed C1–H4, C1–O3
barrier: 31.5 kcal/mol
reaction energy: -31.4 kcal/mol